Isomers, calculated energies in eV (electronic energies, gas phase; best shapes found)

CCOC(C)(O)CCO  0.00
COCCC(C)(O)OC  0.48 ± 0.02
COC(C)(CCO)OC  0.75 ± 0.02

COC(O)(CBr)OC  0.00
COC(Br)(CO)OC  0.27 ± 0.02
COC(OC)C(O)Br  0.41 ± 0.02

CC1=C(F)CCC[SiH]1N  0.00
CC1=C(F)CCCN[SiH2]1  0.89 ± 0.03
C=CN[SiH2]C(C)C(=C)F  1.55 ± 0.03
C=N[SiH2]/C(C)=C(/F)CC  1.72 ± 0.03
C/C([SiH3])=C(\F)CCC=N  2.34 ± 0.03
C/C=C(\F)CCCN=[SiH2]  2.90 ± 0.03

C[C@@H]1CO[C@H]([C@H](C)S)C1=S  0.00
C/C(S)=C/OCC(C)C=S  0.89 ± 0.03
CC(=S)COCC(C)C=S  0.93 ± 0.03
C[C@@H](S)[C]OC[C@@H](C)C=S  2.79 ± 0.03

O=NCC(=O)NOCCO  0.00
O=NCC1(O)NOCCO1  0.12 ± 0.03
O=NC/C(O)=N\OCCO  0.35 ± 0.03

CC[C@](C)(C[C@H](C)Cl)C(C)=O  0.00
CC[C@@](C)(C(C)=O)[C@H](C)CCl  0.12 ± 0.03
C=C(O)[C@](C)(CC)[C@H](C)CCl  0.60 ± 0.03

CO[C@@H]1C[C@H](C)CCO1  0.00
COC1CC(C)(C)CO1  0.02 ± 0.02
C=C(C)CC(OC)OC  1.01 ± 0.02

C=C(F)C(C)C=O  0.00
C=C1COC1(C)F  0.52 ± 0.02
CC1=C(CF)OC1  1.08 ± 0.02
C[C@@]12CO[C@]1(F)C2  1.34 ± 0.02

C[C@@H]1C/C(=C\F)[C@@H](C)C1  0.00
C=C(C)C/C(=C/C)CF  0.68 ± 0.03
C=CCC(C)C(=C)CF  0.87 ± 0.03

CC(N)(N)C(=O)C=O  0.00
C[C@@]1(N)N[C@@H](O)C1=O  0.42 ± 0.02
C[C@@]1(N)N[C@@]1(O)C=O  0.53 ± 0.03